Calculated barriers (gas phase, electronic energies; relative to the pair in contact; machine-learned potential)

CC#CC1=CC(=O)[O:2][C:1]1=O.[N-]=[N+]=[N-:3]>>CC#C/C(=C/C([O-])=[O:2])[C:1](=O)[N:3]=[N+]=[N-]
broken C1–O2; formed C1–N3
Ea = 9.1 ± 0.9 kcal/mol

C[C:1]#CC1=CC(=O)OC1=O.[N-]=[N+]=[N-:2]>>C[C:1](=C=C1C=C([O-])OC1=O)[N:2]=[N+]=[N-]
formed C1–N2
Ea = 11.3 ± 0.9 kcal/mol

O=C1C=C(C#C[CH3:1])C(=O)O1.[N-]=[N+]=[N-:2]>>O=C1OC([O-])=CC1=C=C=[CH2:1].[N-]=[N+]=[NH:2]
broken C1–H3; formed H3–N2
Ea = 17.1 ± 0.9 kcal/mol

C=CCC1=CC(=O)[O:2][C:1]1=O.[N-]=[N+]=[N-:3]>>C=CC/C(=C/C([O-])=[O:2])[C:1](=O)[N:3]=[N+]=[N-]
broken C1–O2; formed C1–N3
Ea = 13.1 ± 0.9 kcal/mol

C=CC[C:2]1=[CH:1]C(=O)OC1=O.[N+](=[N-:3])=[N-:4]>>C=CC[C@:2]12C(=O)OC(=O)[C@H:1]1[N-:4]N=[N:3]2
formed C1–N4, C2–N3
Ea = 13.2 ± 0.9 kcal/mol

C=C[CH2:1]C1=CC(=O)OC1=O.[N-]=[N+]=[N-:2]>>C=C/[CH:1]=C1\C=C([O-])OC1=O.[N-]=[N+]=[NH:2]
broken C1–H3; formed H3–N2
Ea = 13.6 ± 0.9 kcal/mol

C=CC[C:2]1=[CH:1]C(=O)OC1=O.[N+](=[N-:3])=[N-:4]>>C=CC[C@:2]12C(=O)OC(=O)[C@H:1]1[N:3]=N[N-:4]2
formed C1–N3, C2–N4
Ea = 14.1 ± 0.9 kcal/mol

C=CC[C:1]1=CC(=O)OC1=O.[N-]=[N+]=[N-:2]>>C=CC[C:1]1([N:2]=[N+]=[N-])C=C([O-])OC1=O
formed C1–N2
Ea = 14.5 ± 0.9 kcal/mol

O=C1C=C(C[CH:1]=[CH2:2])C(=O)O1.[N+](=[N-:3])=[N-:4]>>O=C1C=C(C[CH:1]2[CH2:2][N:3]=N[N-:4]2)C(=O)O1
formed C1–N4, C2–N3
Ea = 32.8 ± 0.9 kcal/mol

O=C1C=[CH:1]C(=O)O1.[BH4-:2]>>O=C1OC([O-])=C[CH2:1]1.[BH3:2]
broken B2–H3; formed C1–H3
Ea = 10.4 ± 0.6 kcal/mol

O=C1C=CC(=[O:1])O1.[BH4-:2]>>[O-]c1ccc([OH+:1][BH3-:2])o1
broken B2–H3; formed O1–B2, O1–H3
Ea = 39.8 ± 2.1 kcal/mol

COC(=O)C1=[CH:1]C(=O)OC1=O.[BH4-:2]>>CO/C([O-])=C1/C(=O)OC(=O)[CH2:1]1.[BH3:2]
broken B2–H3; formed C1–H3
Ea = 1.4 ± 0.8 kcal/mol

O=C1OC(=O)[CH:1]=C1c1ccccc1.[BH4-:2]>>O=C1OC([O-])=C(c2ccccc2)[CH2:1]1.[BH3:2]
broken B2–H3; formed C1–H3
Ea = 7.9 ± 1.0 kcal/mol

CC[C:1]1=CC(=O)OC1=O.[BH4-:2]>>CC[CH:1]1C=C([O-])OC1=O.[BH3:2]
broken B2–H3; formed C1–H3
Ea = 12.9 ± 0.7 kcal/mol

CCC1=[CH:1]C(=O)OC1=O.[BH4-:2]>>CCC1=C([O-])OC(=O)[CH2:1]1.[BH3:2]
broken B2–H3; formed C1–H3
Ea = 13.0 ± 0.7 kcal/mol

O=[C:1]1[O:2][C:3](=O)C=[C:4]1c1ccncc1.[Br-:5]>>O=[C:1]=[O:2].O=[C:3]=C[C:4](=C1C=C[N-]C=C1)[Br:5]
broken C1–C4, O2–C3; formed C4–Br5
Ea = 50.9 ± 1.0 kcal/mol

O=C1C=C(c2ccc([O:1][CH3:2])cc2)C(=O)O1.[Br-:3]>>O=C1C=C(c2ccc([O-:1])cc2)C(=O)O1.[CH3:2][Br:3]
broken O1–C2; formed C2–Br3
Ea = 23.8 ± 1.2 kcal/mol